Substituent effects on [R]C=CO with isoprene ([4+2] cycloaddition), calculated (gas phase, no zero-point energy; relative to separate molecules; lowest routes found)

R = acetoxy: C=CC(=C)C.CC(=O)O/C=C\O → CC(=O)O[C@@H]1CC(C)=CC[C@@H]1O

R,barrier / kJ/mol,reaction energy / kJ/mol
H,115 ± 1,-176 ± 1
acetyl,116 ± 2,-134 ± 2
mercapto,121 ± 3,-174 ± 3
cyclopropyl,129 ± 2,-168 ± 2
acetoxy,130 ± 2,-191 ± 2
bromo,134 ± 3,-187 ± 3